Calculated reactions, lowest barriers found (electronic energies, gas phase; products apart; from a machine-learned potential)

From C=[O+][BH2-]C
1. CBOC; activation energy 56 ± 1 kJ/mol; ΔE -210 ± 1 kJ/mol
2. BOCC; activation energy 98 ± 1 kJ/mol; ΔE -172 ± 1 kJ/mol
From C=C=NC#CCN
1. C=C1N=C=[C-]C[NH2+]1; activation energy 214 ± 2 kJ/mol; ΔE +200 ± 2 kJ/mol
2. C=CN=C=C=CN; activation energy 269 ± 2 kJ/mol; ΔE -67 ± 2 kJ/mol
3. C#CN=C=CCN; activation energy 300 ± 2 kJ/mol; ΔE +12 ± 2 kJ/mol
4. C=CN=C=C1CN1; activation energy 322 ± 2 kJ/mol; ΔE +34 ± 2 kJ/mol
From C/C=C(\C)C(N)[SiH3]
1. C/C(=C/N)C(C)[SiH3]; activation energy 188 ± 2 kJ/mol; ΔE -22 ± 2 kJ/mol
2. C/C=C(\C)C([NH3+])[SiH2-]; activation energy 231 ± 2 kJ/mol; ΔE +183 ± 2 kJ/mol
3. C/C(=C/[SiH3])C(C)N; activation energy 306 ± 9 kJ/mol; ΔE -23 ± 2 kJ/mol
4. C/C=C\C.N=C[SiH3]; activation energy 422 ± 2 kJ/mol; ΔE +99 ± 2 kJ/mol
From C=C1N(C)OCC1(Cl)OC
1. C=C1C(OC)=CON1C.Cl; activation energy 158 ± 3 kJ/mol; ΔE +51 ± 3 kJ/mol
2. C/N=C1\COCC1(Cl)OC; activation energy 202 ± 9 kJ/mol; ΔE -134 ± 3 kJ/mol
3. C=O.CC1=C(Cl)CON1C; activation energy 226 ± 3 kJ/mol; ΔE +46 ± 3 kJ/mol
4. C=NC(=C)C(Cl)(CO)OC; activation energy 235 ± 3 kJ/mol; ΔE -106 ± 3 kJ/mol